Computed reactions and barriers (electronic energies, gas phase; products apart; machine-learned potential, ±0.6 kcal/mol)

C=C[O:3][C:2](=O)[CH2:1][B:4](O)O → C=C[O:3][B:4](O)O.O=[C:2]=[CH2:1] (loss of ketene): broken C1–B4, C2–O3; formed O3–B4; barrier 37.4 kcal/mol, ΔE = 10.8 kcal/mol

C=COC([CH2:1][B:3](O)O)=[O:2] → C=COC(=[CH2:1])[O:2][B:3](O)O ([1,3] shift of a group): broken C1–B3; formed O2–B3; barrier 37.8 kcal/mol, ΔE = 2.9 kcal/mol

OB(O)CC(=[O:1])[O:2][CH:3]=[CH2:4] → OB(O)CC([OH:1])=[O:2].[CH:3]#[CH:4] (loss of acetylene): broken O2–C3, C4–H5; formed O1–H5; barrier 61.0 kcal/mol, ΔE = 28.9 kcal/mol

C=C[O:3][C:2](=O)[CH2:1]B(O)O → C=C[OH:3].O=[C:2]=[CH:1]B(O)O (fragmentation): broken C1–H4, C2–O3; formed O3–H4; barrier 72.6 kcal/mol, ΔE = 26.8 kcal/mol

O=C(CB(O)[OH:3])O[CH:1]=[CH2:2] → O=C1CB(O)[O:3][CH2:2][CH2:1]O1 (rearrangement): broken O3–H4; formed C1–H4, C2–O3; barrier 81.0 kcal/mol, ΔE = -1.0 kcal/mol